Loss of ketene, calculated barrier and reaction energy (gas phase, no zero-point energy; products apart; closed-shell steps only; machine-learned potential, ±0.5 kcal/mol)

barrier, reaction energy in kcal/mol
C#COCC/C=C\C | C=C/C=C\C.C=C=O | 36.5 | -20.8
C=CC(CO)CC=O | C/C=C/CO.C=C=O | 70.1 | 20.2
CC(=O)[C@H](C#N)[C@H]([SiH3])Br | C=C=O.N=C=CC([SiH3])Br | 72.2 | 50.3
CC(=O)[C@H](C)[C@H](C)[SiH3] | C=C=O.CCC(C)[SiH3] | 91.6 | 28.6